Isomers, calculated energies in kcal/mol (electronic energies, gas phase; best shapes found; from a machine-learned potential, ±0.6 kcal/mol)

| isomer | energy |
|---|---|
| C=C([C@H](F)[C@@H](C)Br)N(C)C | 0.0 |
| C[C@@H]1[C@@H](F)[C@]1(CBr)N(C)C | 12.2 |
| C=CC(CF)(CBr)N(C)C | 12.6 |

| isomer | energy |
|---|---|
| CC(C)/C=C/C=N/Br | 0.0 |
| CC(C)C1C=CN1Br | 20.6 |
| CC(C)C=C=CNBr | 25.0 |

| isomer | energy |
|---|---|
| C=C(C)/C=C(/C)C(F)Cl | 0.0 |
| CC(C)=C/C(C)=C(\F)Cl | 0.2 |
| C/C(=C(/F)Cl)[C@@H]1C[C@@H]1C | 10.9 |

| isomer | energy |
|---|---|
| C=CC(=N)F | 0.0 |
| FCC1C=N1 | 37.5 |
| C=C/C=N\F | 46.9 |
| FN1C=CC1 | 71.6 |